Computed reactant, transition state and product (electronic energies, gas phase; ±2 kJ/mol)

C/N=C/[SiH](C)[SiH2]C → CN/C=[Si](/C)[SiH2]C ([1,3] hydrogen shift)

20
reactant, positions in Å
C 2.46 -1.44 1.73
N 1.90 -0.41 0.89
C 0.67 -0.12 1.05
Si -0.18 1.18 -0.02
C -1.15 2.33 1.08
Si -1.56 0.02 -1.50
C -0.61 -1.30 -2.41
H 2.89 -2.22 1.10
H 1.73 -1.89 2.41
H 3.28 -1.02 2.31
H 0.08 -0.66 1.81
H 0.87 1.91 -0.76
H -1.64 3.12 0.50
H -0.49 2.81 1.81
H -1.92 1.79 1.63
H -2.19 0.96 -2.46
H -2.66 -0.60 -0.72
H -1.26 -1.88 -3.07
H 0.19 -0.86 -3.02
H -0.14 -1.99 -1.71

20
transition state, 219 kJ/mol above the reactant
C 2.59 -1.30 1.28
N 1.68 -0.24 0.89
C 0.45 -0.11 1.25
Si -0.18 1.26 0.07
C -1.27 2.52 0.98
Si -1.61 -0.00 -1.29
C -0.67 -1.35 -2.19
H 2.96 -1.80 0.39
H 2.08 -2.03 1.92
H 3.44 -0.88 1.81
H 0.05 -0.81 1.99
H 1.62 0.73 0.01
H -1.67 3.24 0.26
H -0.70 3.08 1.72
H -2.12 2.05 1.48
H -2.24 0.89 -2.29
H -2.72 -0.63 -0.53
H -1.33 -1.93 -2.83
H 0.12 -0.92 -2.81
H -0.20 -2.04 -1.48

20
product, 77 kJ/mol relative to the reactant
C 2.71 -1.04 1.16
N 1.34 -0.97 0.69
C 0.51 0.00 1.20
Si -0.68 1.02 0.41
C -1.86 1.87 1.60
Si -1.50 0.29 -1.63
C -0.33 -0.96 -2.41
H 3.19 -1.93 0.78
H 2.71 -1.09 2.25
H 3.30 -0.16 0.86
H 0.73 0.23 2.25
H 1.24 -1.14 -0.29
H -2.11 2.88 1.26
H -1.38 1.95 2.57
H -2.79 1.31 1.71
H -1.68 1.43 -2.56
H -2.84 -0.33 -1.47
H -0.72 -1.28 -3.38
H 0.65 -0.52 -2.58
H -0.23 -1.84 -1.78

Bond lengths, start to saddle to product (Å; atoms in order): Si4–H12 1.48, 1.87, 2.98; N2–H12 3.02, 1.31, 1.01


O[C@@H]1CC[C@@]1(O)Cl → Cl.O=C1CCC1O (loss of hydrogen chloride)

14
reactant, positions in Å
O -0.45 0.51 1.82
C 0.07 0.86 0.56
C -1.07 0.89 -0.48
C -0.78 -0.59 -0.80
C 0.60 -0.41 -0.16
O 1.06 -1.46 0.62
Cl 1.83 0.06 -1.37
H 0.10 -0.20 2.17
H 0.75 1.71 0.62
H -0.85 1.55 -1.31
H -2.05 1.12 -0.06
H -1.37 -1.26 -0.18
H -0.80 -0.92 -1.84
H 2.00 -1.35 0.75

14
transition state, 149 kJ/mol above the reactant
O -0.59 0.45 1.84
C 0.04 0.72 0.60
C -1.06 0.84 -0.47
C -0.97 -0.69 -0.72
C 0.33 -0.66 -0.00
O 1.17 -1.58 0.20
Cl 2.49 0.39 -1.08
H 0.09 0.34 2.51
H 0.83 1.46 0.66
H -0.73 1.41 -1.32
H -2.01 1.21 -0.08
H -1.71 -1.28 -0.18
H -0.90 -1.06 -1.75
H 2.07 -1.07 0.14

14
product, 3 kJ/mol relative to the reactant
O 0.22 1.28 1.33
C 0.00 0.75 0.07
C -1.48 0.59 -0.34
C -1.18 -0.81 -0.93
C 0.11 -0.77 -0.13
O 0.84 -1.62 0.32
Cl 3.26 -0.02 1.38
H 1.17 1.25 1.52
H 0.57 1.25 -0.72
H -1.88 1.34 -1.02
H -2.10 0.53 0.55
H -1.86 -1.63 -0.71
H -0.97 -0.79 -2.00
H 2.32 -0.86 1.03

Bond lengths, start to saddle to product (Å; atoms in order): C5–Cl7 1.79, 2.63, 3.57; O6–H14 0.96, 1.03, 1.81; Cl7–H14 2.56, 1.95, 1.30


C#C[C@@]1(F)[C@@H]2C(=O)[C@]21C → C#C/C(F)=C(/C)C=C=O

14
reactant, positions in Å
C -1.31 1.10 2.55
C -0.76 0.41 1.73
C -0.12 -0.40 0.72
F 0.89 -1.15 1.27
C -0.88 -1.14 -0.33
C -1.10 -0.04 -1.24
O -1.76 0.32 -2.17
C 0.21 0.10 -0.64
C 1.56 0.20 -1.26
H -1.80 1.71 3.27
H -0.83 -2.20 -0.50
H 1.97 1.20 -1.07
H 1.49 0.06 -2.33
H 2.24 -0.53 -0.83

14
transition state, 150 kJ/mol above the reactant
C -1.65 0.85 2.39
C -0.80 0.41 1.66
C 0.26 -0.05 0.85
F 1.31 -0.52 1.54
C -0.80 -1.13 -0.66
C -1.14 0.07 -1.16
O -1.72 0.87 -1.83
C 0.34 -0.05 -0.54
C 1.61 -0.01 -1.33
H -2.41 1.24 3.02
H -1.01 -2.04 -0.14
H 2.11 0.95 -1.19
H 1.38 -0.13 -2.39
H 2.29 -0.81 -1.03

14
product, -120 kJ/mol relative to the reactant
C -1.25 -0.22 2.95
C -0.41 -0.11 2.08
C 0.56 0.03 1.06
F 1.82 0.18 1.51
C -1.04 -0.15 -0.75
C -1.32 -0.15 -2.04
O -1.57 -0.14 -3.17
C 0.32 0.02 -0.26
C 1.43 0.17 -1.26
H -1.98 -0.32 3.71
H -1.87 -0.29 -0.08
H 2.38 0.34 -0.77
H 1.22 1.01 -1.93
H 1.51 -0.73 -1.88

Bond lengths, start to saddle to product (Å; atoms in order): C3–C5 1.49, 2.13, 2.42; C6–C8 1.45, 1.61, 2.42